Isomers, calculated energies in kcal/mol (gas phase, no zero-point energy; best shapes found; from a machine-learned potential, ±0.5 kcal/mol)

| isomer | energy |
|---|---|
| C=CCCC(N)OC | 0.0 |
| C=CC(CCN)OC | 5.6 |
| CO[C@@H]1CC[C@H]1CN | 7.2 |

| isomer | energy |
|---|---|
| CN(C)CCCC=O | 0.0 |
| CCC(C=O)N(C)C | 1.5 |
| CC/C(=C/O)N(C)C | 4.3 |
| CN(C)[C@@H]1CC[C@H]1O | 10.6 |

| isomer | energy |
|---|---|
| CCNC(C)=S | 0.0 |
| CC/N=C(/C)S | 10.3 |
| C=C(S)NCC | 18.3 |
| C=C([S-])[NH2+]CC | 35.6 |
| C=C([SH2+])[N-]CC | 81.5 |

| isomer | energy |
|---|---|
| COC(=O)[C@@H]1CC[C@H]1CO | 0.0 |
| CO/C(O)=C\CC/C=C\O | 24.0 |
| CO[C@@]1(O)OC[C@@H]2CC[C@H]21 | 32.7 |

| isomer | energy |
|---|---|
| CC(F)(C=P)CO | 0.0 |
| C=C(C=[PH2]F)CO | 4.0 |
| C[C@@]1(F)CO[C@@H]1P | 11.2 |

| isomer | energy |
|---|---|
| C=CC1COC(C)(C)C(=C)O1 | 0.0 |
| C=C[C@@H]1COC(=C)C[C@H](C)O1 | 2.2 |
| C=C[C@@H]1CO[C@]2(C)C[C@]2(C)O1 | 12.0 |
| C=C/C=C/O[C@]1(C)C[C@]1(C)O | 14.3 |